Easiest reactions found, calculated (electronic energies, gas phase; relative to separate molecules; products apart, ions in contact; closed-shell steps only)

CC1CCCC(=N)S1
→ CC(S)CCCC#N: Ea = 2.60 ± 0.02 eV   ΔE 0.23 ± 0.02 eV
→ C/C=C/CCC(N)=S: Ea = 2.68 ± 0.02 eV   ΔE 0.38 ± 0.02 eV
→ C/C=C\CCC(N)=S: Ea = 2.88 ± 0.02 eV   ΔE 0.44 ± 0.02 eV
→ C=CCCCC(=N)S: Ea = 3.02 ± 0.02 eV   ΔE 0.99 ± 0.02 eV
→ CC(S)CCC=C=N: Ea = 3.24 ± 0.02 eV   ΔE 1.39 ± 0.02 eV

CS(=O)(=O)/C=C\Cc1ccc(C#N)cc1
→ CS(=O)(O)=C=CCc1ccc(C#N)cc1: Ea = 2.76 ± 0.05 eV   ΔE 2.38 ± 0.05 eV  ([1,3] hydrogen shift)
→ CS(=O)(=O)[C@H]1C[C@@H]1c1ccc(C#N)cc1: Ea = 2.84 ± 0.05 eV   ΔE 0.05 ± 0.05 eV

C=C(CC)OC(O)(OC)ON
→ C=C(CC)OC(=O)OC.NO: Ea = 1.88 ± 0.03 eV   ΔE -0.08 ± 0.03 eV

CCO[C@]1(N)C[C@]1(F)NO
→ CCOC1(N)C/C1=N\O.F: Ea = 2.18 ± 0.03 eV   ΔE 0.67 ± 0.03 eV  (loss of hydrogen fluoride)
→ CCO.N=C1CC1(F)NO: Ea = 2.87 ± 0.03 eV   ΔE 1.33 ± 0.03 eV  (loss of ethanol)

C#N.Cc1ccc(CC=O)cc1
→ CC1=C[C@H]2C=N[C@@H]1C=C2CC=O: Ea = 1.86 ± 0.04 eV   ΔE 0.89 ± 0.04 eV  ([4+2] cycloaddition)
→ C[C@@]12C=C[C@@](CC=O)(C=C1)N=C2: Ea = 1.91 ± 0.04 eV   ΔE 0.95 ± 0.04 eV  ([4+2] cycloaddition)
→ C=C1C=CC(CC=O)=CC1C=N: Ea = 2.14 ± 0.04 eV   ΔE 0.96 ± 0.04 eV  (addition)
→ CC1=CCC(CC=O)=CC1C#N: Ea = 2.36 ± 0.04 eV   ΔE 0.21 ± 0.04 eV  (addition)
→ CC1=CC(C=N)C(CC=O)=C=C1: Ea = 4.34 ± 0.04 eV   ΔE 2.86 ± 0.04 eV  (addition)

O/C(CC(F)F)=[O+]\CC(F)(F)F
→ [OH+]=C(F)CC(F)OCC(F)(F)F: Ea = 2.21 ± 0.04 eV   ΔE 0.51 ± 0.04 eV
→ O=C(CC(F)F)[OH+]CC(F)(F)F: Ea = 2.60 ± 0.04 eV   ΔE 0.89 ± 0.04 eV  ([1,3] shift of a group)
→ F.OC(/C=C\F)=[O+]\CC(F)(F)F: Ea = 2.62 ± 0.04 eV   ΔE 0.30 ± 0.04 eV  (loss of hydrogen fluoride)
→ CC(F)F.O=C=[O+]CC(F)(F)F: Ea = 3.86 ± 0.04 eV   ΔE 1.32 ± 0.04 eV

C=CC/C=C\NC(C)=O
→ CC(=O)/N=C/[C@H]1C[C@H]1C: Ea = 1.76 ± 0.03 eV   ΔE 0.45 ± 0.03 eV
→ C=CC/C=C\N=C(/C)O: Ea = 1.96 ± 0.03 eV   ΔE 0.54 ± 0.03 eV  ([1,3] hydrogen shift)
→ CC(=O)N1C=CCC1C: Ea = 3.07 ± 0.03 eV   ΔE -0.64 ± 0.03 eV
→ C=CCC/C=N\C(C)=O: Ea = 3.64 ± 0.03 eV   ΔE 0.38 ± 0.03 eV

CC(=O)B(O)O.O
→ CC(O)(O)B(O)O: Ea = 1.56 ± 0.02 eV   ΔE -0.30 ± 0.02 eV  (addition)
→ C.O=C(O)B(O)O: Ea = 2.89 ± 0.02 eV   ΔE -0.51 ± 0.02 eV